[R]C(CN)CC1CC1: calculated barriers against R (gas phase, no zero-point energy; products apart; closed-shell steps only; lowest routes found; ±3 kJ/mol)

R = isopropenyl: C=C(C)C(CN)CC1CC1 → C=C(C)CCC1CC1.C=N

barrier, reaction energy (kJ/mol)
carboxy: 425, 95
propynyl: 429, 98
hydroxymethyl: 437, 92
chloro: 457, 104
isopropenyl: 445, 92